Loss of ketene, calculated (electronic energies, gas phase; products apart; closed-shell steps only; from a machine-learned potential)

(reaction energy, barrier; kcal/mol)
- CC(=O)OCCN(C)C → C=C=O.CN(C)CCO: 38.8 ± 0.6, 78.2 ± 0.6
- CC(=O)CCCOC(C)=O → C=C=O.CCCOC(C)=O: 29.5 ± 0.4, 94.7 ± 0.4
- CC(=O)OCCBr → C=C=O.OCCBr: 39.1 ± 0.5, 76.7 ± 0.5
- CC(=O)OCCCF → C=C=O.OCCCF: 40.4 ± 0.6, 76.8 ± 0.6
- C=C(O)C(=C=O)/C(O)=N/S → C=C=O.O=C=C=C(O)NS: 30.4 ± 0.7, 32.1 ± 0.7
- CC(=O)CCCOC(C)=O → C=C=O.CC(=O)CCCO: 41.0 ± 0.4, 78.9 ± 0.4
- C=C(O)C(=C)CCO → C=C=O.C=CCCO: 20.3 ± 0.3, 92.5 ± 0.3
- CC(=O)OCCC(F)F → C=C=O.OCCC(F)F: 40.2 ± 0.6, 77.9 ± 0.6
- CC(=O)OCCc1cccs1 → C=C=O.OCCc1cccs1: 39.7 ± 0.8, 76.7 ± 0.8
- CC(=O)OCCC#N → C=C=O.N#CCCO: 39.7 ± 0.6, 76.9 ± 0.6
- CC(=O)OCCP(C)C → C=C=O.CP(C)CCO: 40.4 ± 0.6, 77.5 ± 0.6
- CC(=O)OCCCCl → C=C=O.OCCCCl: 40.6 ± 0.6, 77.2 ± 0.6
- CC(=O)OCCC(C)C → C=C=O.CC(C)CCO: 41.3 ± 0.4, 76.5 ± 0.4
- COCCCOC(C)=O → C=C=O.COCCCO: 40.9 ± 0.4, 77.4 ± 0.4